Calculated barriers (electronic energies, gas phase; relative to separate molecules; closed-shell steps only; machine-learned potential)

From CC1NC=C1S.[C-]#[N+]/C=C/O
→ [C-]#[N+][C@H](CO)[C@@H]1N[C@@H](C)C1=S: activation energy 1.03 ± 0.03 eV  (addition)

From CCO[C@H]1N[C@]1(C)N
→ CCOC(N)C(C)=N: activation energy 1.73 ± 0.03 eV
→ CC1(N)C=N1.CCO: activation energy 2.84 ± 0.03 eV  (loss of ethanol)
→ CCNC(C)(N)C=O: activation energy 3.12 ± 0.02 eV
→ C=C.C[C@]1(N)N[C@@H]1O: activation energy 3.13 ± 0.02 eV  (loss of ethylene)

From COSC#N
→ C=O.N=C=S: activation energy 1.86 ± 0.02 eV  (loss of formaldehyde)
→ CON=C=S: activation energy 2.58 ± 0.09 eV  ([1,3] shift of a group)
→ C#N.C=[O+][S-]: activation energy 2.75 ± 0.02 eV  (loss of hydrogen cyanide)

From CCC(O)N(O)C(=C=O)OC
→ CCC1OC(O)=C(OC)N1O: activation energy 1.72 ± 0.03 eV
→ CC[C@H]1OC(=O)[C@@H](OC)N1O: activation energy 1.86 ± 0.03 eV
→ CCC(O)N=O.COC#CO: activation energy 2.53 ± 0.03 eV
→ CC[C@H](O)N1OC(=O)[C@@H]1OC: activation energy 2.65 ± 0.03 eV
→ C=O.CCC(O)N(O)C#CO: activation energy 2.84 ± 0.03 eV  (loss of formaldehyde)

From OC1=CCC[C@]1(F)[C@@H](O)Cl
→ Cl.O=CC1(F)CCC=C1O: activation energy 1.63 ± 0.03 eV  (loss of hydrogen chloride)
→ O=CCl.OC1=C(F)CCC1: activation energy 1.90 ± 0.03 eV
→ F.OC1=C(C(O)Cl)CC=C1: activation energy 2.36 ± 0.04 eV  (loss of hydrogen fluoride)
→ O=C1CCC[C@]1(F)[C@@H](O)Cl: activation energy 3.12 ± 0.03 eV  ([1,3] hydrogen shift)

From C/C=C/N=C/C=N/N
→ C/C=C/N=C/C#N.N: activation energy 2.79 ± 0.02 eV  (loss of ammonia)
→ C/C=C/N=C=CNN: activation energy 3.21 ± 0.03 eV  ([1,3] hydrogen shift)
→ C/C=C/N/C=C/N=N: activation energy 3.42 ± 0.02 eV  ([1,5] hydrogen shift)
→ C=C/C=N/C/C=N/N: activation energy 3.93 ± 0.03 eV  ([1,5] hydrogen shift)

From CCC(F)=C=N
→ N=CC1(F)CC1: activation energy 2.44 ± 0.02 eV
→ CCC1(F)C=N1: activation energy 2.77 ± 0.02 eV
→ C/C=C(/F)C#N.[H][H]: activation energy 2.85 ± 0.02 eV  (loss of hydrogen)
→ C=C.NC#CF: activation energy 2.95 ± 0.02 eV  (loss of ethylene)
→ CC=C=C=N.F: activation energy 3.14 ± 0.02 eV  (loss of hydrogen fluoride)
→ C.C=C(F)C#N: activation energy 3.49 ± 0.02 eV  (loss of methane)

From CC1CCC(/N=C\Cl)=C1CO
→ CC1CCC(=N/CCl)/C1=C\O: activation energy 2.05 ± 0.03 eV  ([1,5] hydrogen shift)
→ C=C1/C(=N\[C@H](O)Cl)CC[C@@H]1C: activation energy 2.32 ± 0.04 eV  ([1,5] shift of a group)
→ C[C@H]1CCC2=C1CO[C@H](Cl)N2: activation energy 2.49 ± 0.04 eV
→ C[C@H]1CCC2=N[C@H](Cl)OC[C@H]21: activation energy 2.68 ± 0.04 eV